Easiest reactions found, calculated (gas phase, electronic energies; products apart; closed-shell steps only; from a machine-learned potential, ±2 kJ/mol)

From OCC(P)CCBr
* Br.C=CC(P)CO, activation energy 241 kJ/mol; reaction energy 88 kJ/mol
* C=CCCBr.OP, activation energy 263 kJ/mol; reaction energy 41 kJ/mol
* CCC(CO)PBr, activation energy 303 kJ/mol; reaction energy -74 kJ/mol
* CO.P=CCCBr, activation energy 337 kJ/mol; reaction energy 104 kJ/mol
* CCBr.OCC=P, activation energy 378 kJ/mol; reaction energy 94 kJ/mol
* C=O.PCCCBr, activation energy 388 kJ/mol; reaction energy 77 kJ/mol
* POCCCCBr, activation energy 414 kJ/mol; reaction energy -28 kJ/mol